Reactions found by calculation (gas phase, no zero-point energy; relative to separate molecules; from a machine-learned potential, ±0.8 kcal/mol)

CS[NH:3]CS.C[C@H]1[C@H](N)[C:2]1=[CH2:1] → CS[N:3](CS)[C@:2]1([CH3:1])[C@@H](C)[C@@H]1N (addition): broken N3–H4; formed C1–H4, C2–N3; Ea = 50.6 kcal/mol   ΔE -31.4 kcal/mol